Calculated start, saddle point and product (electronic energies, gas phase; machine-learned potential, ±0.7 kcal/mol)

CCC(C=O)(ON)[SiH2]S → CC/C(=C/O)ON.[SiH2]=S

Reactant (Å):
C -0.20 -1.10 -2.10
C 0.58 -0.12 -1.23
C 0.05 0.07 0.20
C -0.28 -1.21 0.90
O 0.09 -1.48 2.02
O 0.93 0.87 0.98
N 2.19 0.17 1.17
Si -1.51 1.19 0.18
S -2.29 1.43 2.13
H -0.10 -2.12 -1.75
H -1.27 -0.86 -2.14
H 0.17 -1.06 -3.12
H 1.62 -0.45 -1.14
H 0.61 0.86 -1.71
H -0.94 -1.90 0.35
H 2.08 -0.27 2.08
H 2.84 0.94 1.28
H -2.58 0.59 -0.62
H -1.06 2.45 -0.44
H -1.08 1.64 2.66

Transition state (Å), 21 kcal/mol above it:
C -0.16 -1.10 -2.09
C 0.58 -0.04 -1.28
C 0.13 0.10 0.16
C -0.36 -1.02 0.86
O -0.58 -1.02 2.12
O 0.94 0.96 0.91
N 2.13 0.23 1.31
Si -1.61 1.30 0.29
S -2.08 1.41 2.25
H 0.07 -2.11 -1.75
H -1.24 -0.96 -2.05
H 0.14 -1.04 -3.14
H 1.64 -0.26 -1.26
H 0.47 0.93 -1.76
H -0.70 -1.90 0.32
H 2.05 0.18 2.32
H 2.87 0.90 1.13
H -2.55 0.66 -0.65
H -0.97 2.44 -0.39
H -0.92 -0.04 2.40

Product (Å), at 21 kcal/mol:
C -0.08 -1.10 -2.12
C 0.63 -0.03 -1.29
C 0.25 0.02 0.16
C -0.46 -0.96 0.80
O -0.64 -1.04 2.11
O 0.96 0.92 0.94
N 2.19 0.25 1.35
Si -1.77 1.31 0.32
S -2.17 1.60 2.23
H 0.17 -2.10 -1.78
H -1.16 -0.98 -2.08
H 0.22 -1.02 -3.16
H 1.71 -0.20 -1.31
H 0.46 0.96 -1.73
H -0.93 -1.75 0.23
H 2.04 0.07 2.34
H 2.87 1.00 1.30
H -2.64 0.53 -0.59
H -1.00 2.27 -0.49
H -0.79 -0.12 2.46

Bond lengths, start to saddle to product (Å; atoms in order): C3–Si8 1.91, 2.11, 2.39; S9–H20 1.34, 1.86, 2.23; O5–H20 3.40, 1.08, 0.99


COC(C)=C=C(O)C(C)=N → C=O.CC#CC(O)C(C)=N (loss of formaldehyde)

Reactant (Å):
C 0.90 -1.27 -2.07
O -0.03 -2.01 -1.29
C -0.23 -1.53 -0.03
C -1.22 -2.37 0.71
C 0.37 -0.46 0.45
C 0.89 0.65 0.93
O 2.07 0.70 1.62
C 0.25 1.97 0.75
C -1.08 1.98 0.04
N 0.85 3.00 1.20
H 1.89 -1.28 -1.60
H 0.57 -0.24 -2.18
H 0.94 -1.76 -3.04
H -0.87 -3.40 0.75
H -1.36 -1.99 1.72
H -2.17 -2.36 0.18
H 2.40 -0.20 1.69
H -1.80 1.35 0.56
H -0.98 1.59 -0.97
H -1.47 2.99 -0.01
H 0.30 3.84 1.01

Transition state (Å), 54 kcal/mol above it:
C 0.96 -0.97 -1.51
O 0.25 -1.91 -0.99
C -0.48 -1.50 0.78
C -1.29 -2.71 0.97
C -0.02 -0.39 1.10
C 0.84 0.59 0.61
O 2.11 0.68 1.12
C 0.28 1.93 0.19
C -1.07 1.88 -0.47
N 0.98 2.96 0.40
H 2.04 -1.12 -1.57
H 0.98 0.02 -0.63
H 0.52 -0.41 -2.35
H -0.65 -3.59 0.89
H -1.76 -2.69 1.95
H -2.05 -2.77 0.20
H 2.31 -0.16 1.54
H -1.79 1.37 0.17
H -1.01 1.31 -1.40
H -1.42 2.88 -0.69
H 0.49 3.79 0.07

Product (Å), at 20 kcal/mol:
C 0.50 -2.45 -1.82
O -0.12 -3.46 -1.66
C -0.40 -1.21 0.88
C -1.21 -2.38 1.20
C 0.26 -0.24 0.59
C 1.11 0.91 0.26
O 2.23 1.01 1.11
C 0.31 2.20 0.29
C -0.91 2.20 -0.59
N 0.72 3.16 1.01
H 1.55 -2.35 -1.49
H 1.45 0.79 -0.78
H 0.06 -1.57 -2.32
H -0.62 -3.29 1.09
H -1.58 -2.32 2.22
H -2.05 -2.46 0.52
H 2.47 0.12 1.39
H -1.68 1.56 -0.16
H -0.68 1.81 -1.58
H -1.30 3.21 -0.69
H 0.09 3.96 0.90

Changing bonds at start, saddle and product (Å; atoms numbered as listed): C1–H12 1.09, 1.32, 3.53; O2–C3 1.36, 1.96, 3.40; C6–H12 3.25, 1.37, 1.10